Calculated start, saddle point and product (gas phase, electronic energies; ±0.6 kcal/mol)

C/C(S)=C(\C)NCO → C/C(=[NH+]\CO)C(C)[S-] ([1,2] hydrogen shift)

Reactant (Å):
C 2.311 0.866 0.703
C 0.934 0.323 0.942
S 0.634 -0.247 2.598
C -0.091 0.323 0.063
C -0.001 0.897 -1.320
N -1.362 -0.151 0.409
C -2.195 -0.752 -0.588
O -1.633 -1.875 -1.254
H 2.486 1.107 -0.342
H 3.059 0.130 0.999
H 2.489 1.762 1.299
H 1.602 -1.173 2.631
H -0.791 1.634 -1.464
H 0.949 1.387 -1.493
H -0.130 0.113 -2.066
H -1.359 -0.645 1.290
H -2.408 -0.041 -1.380
H -3.133 -1.023 -0.103
H -1.462 -2.556 -0.599

Transition state (Å), 35.0 kcal/mol above it:
C 2.246 1.148 0.811
C 0.983 0.358 0.996
S 0.566 -0.068 2.757
C -0.012 0.219 0.041
C 0.156 0.593 -1.397
N -1.218 -0.277 0.417
C -2.172 -0.843 -0.488
O -1.744 -2.041 -1.106
H 2.606 1.129 -0.217
H 3.025 0.744 1.454
H 2.088 2.186 1.106
H 1.167 -0.787 1.502
H -0.525 1.407 -1.653
H 1.167 0.918 -1.606
H -0.079 -0.255 -2.039
H -1.277 -0.495 1.407
H -2.371 -0.159 -1.309
H -3.094 -0.995 0.073
H -1.611 -2.702 -0.423

Product (Å), at 14.5 kcal/mol:
C 1.875 1.453 0.823
C 1.190 0.101 1.053
S 0.478 -0.075 2.699
C 0.146 -0.103 -0.015
C 0.470 -0.009 -1.465
N -1.034 -0.343 0.426
C -2.218 -0.604 -0.375
O -2.192 -1.882 -0.943
H 2.332 1.529 -0.167
H 2.650 1.582 1.574
H 1.152 2.258 0.950
H 1.928 -0.691 0.872
H 0.346 1.026 -1.789
H 1.508 -0.281 -1.632
H -0.175 -0.648 -2.064
H -0.958 -0.341 1.540
H -2.268 0.101 -1.200
H -3.078 -0.458 0.277
H -2.252 -2.533 -0.239

Bond lengths, start to saddle to product (Å; atoms in order): S3-H12 1.34, 1.57, 2.41; C2-H12 2.35, 1.27, 1.10